Calculated start, saddle point and product (gas phase, no zero-point energy; from a machine-learned potential, ±3 kJ/mol)

CC(=C=C(N)S)/C(C)=C\NO → CC(/C=C(/N)S)=C(C)/C=N/O ([1,5] hydrogen shift)

23
reactant, positions in Å
C -1.27 -1.32 -1.62
C -0.62 -0.44 -0.58
C 0.10 0.60 -0.96
C 0.76 1.67 -1.35
N 2.16 1.76 -1.45
S -0.12 3.16 -1.75
C -0.81 -0.80 0.84
C -1.98 -1.69 1.18
C -0.01 -0.39 1.84
N 1.04 0.53 1.75
O 2.12 0.10 2.59
H -0.93 -2.35 -1.52
H -1.03 -0.97 -2.62
H -2.35 -1.32 -1.50
H 2.45 2.34 -2.22
H 2.61 0.85 -1.51
H 0.57 3.94 -0.90
H -2.93 -1.23 0.91
H -2.00 -1.90 2.25
H -1.92 -2.65 0.65
H -0.18 -0.72 2.85
H 1.40 0.63 0.81
H 2.30 0.88 3.12

23
transition state, 46 kJ/mol above the reactant
C -1.38 -0.75 -1.53
C -0.56 -0.30 -0.35
C 0.57 0.47 -0.53
C 0.93 1.52 -1.29
N 2.24 1.98 -1.40
S -0.27 2.52 -2.12
C -0.87 -0.82 0.93
C -2.08 -1.68 1.14
C 0.04 -0.68 1.97
N 1.09 0.15 1.90
O 2.15 -0.33 2.71
H -1.42 -1.84 -1.61
H -0.97 -0.35 -2.46
H -2.40 -0.40 -1.42
H 2.45 2.36 -2.31
H 2.92 1.29 -1.13
H 0.34 3.70 -1.90
H -3.01 -1.13 0.95
H -2.12 -2.04 2.16
H -2.09 -2.55 0.48
H -0.03 -1.29 2.86
H 1.29 0.34 0.73
H 2.56 0.48 3.03

23
product, -97 kJ/mol relative to the reactant
C -1.51 -0.44 -1.42
C -0.48 -0.31 -0.34
C 0.73 0.46 -0.60
C 0.88 1.55 -1.37
N 2.09 2.26 -1.43
S -0.40 2.31 -2.31
C -0.67 -0.98 0.83
C -1.90 -1.83 1.05
C 0.24 -0.96 1.98
N 1.16 -0.08 2.18
O 1.83 -0.38 3.38
H -1.99 -1.42 -1.41
H -1.07 -0.30 -2.41
H -2.30 0.31 -1.31
H 2.34 2.53 -2.37
H 2.85 1.76 -0.99
H 0.06 3.55 -2.11
H -2.81 -1.26 0.87
H -1.94 -2.20 2.07
H -1.91 -2.69 0.38
H 0.11 -1.73 2.73
H 1.61 0.15 -0.05
H 2.44 0.36 3.46

Changing bonds at start, saddle and product (Å; atoms numbered as listed): N10–H22 1.01, 1.20, 2.29; C3–H22 2.20, 1.46, 1.08